Lowest calculated barriers found (gas phase, electronic energies; products apart; closed-shell steps only; from a machine-learned potential, ±0.03 eV)

reaction, reaction energy, barrier (eV)
C/C(=N/CCC(C)C)ON=S>>C=C=NCCC(C)C.O=NS  1.18  1.83
C=C=C(CCCl)C(O)CN>>CC#CCCCl.NCC=O  0.64  1.97
C=C=C(CCCl)C(O)CN>>CC#CCCCl.N/C=C/O  1.04  2.48
C=C=C(CCCl)C(O)CN>>C=C=CCCCl.NCC=O  0.80  3.66
C=C=C(CCCl)C(O)CN>>NC[C@@H](O)C1=CC[C@@H](Cl)C1  -1.24  4.53
NC1=N[C@@H]2CCC[C@H](C1)N2>>NC1=N[C@@H]2CC[CH-][C@H](C1)[NH2+]2  3.15  3.30
NC1=N[C@@H]2CCC[C@H](C1)N2>>C[C@H]1CCC[C@@H](N=C=N)N1  0.79  4.36
NC1=N[C@@H]2CCC[C@H](C1)N2>>CCCC1N=CCC(N)=N1  0.56  4.96